Calculated reactions, lowest barriers found (electronic energies, gas phase; reactants and products apart; from a machine-learned potential)

reactant: C=CC1(C)COC1(C)C
product: C=C(C)OC/C(C)=C\C
reaction energy: -3.6 ± 0.4 kcal/mol
barrier: 48.4 ± 0.4 kcal/mol

reactant: C=CC1(C)COC1(C)C
product: C=CC(C)=C(C)C.C=O
reaction energy: 11.8 ± 0.4 kcal/mol
barrier: 60.8 ± 0.4 kcal/mol

reactant: C=CC1(C)COC1(C)C
product: C=CC(=C)C.CC(C)=O
reaction energy: -2.6 ± 0.4 kcal/mol
barrier: 62.0 ± 0.4 kcal/mol

reactant: C=CC1(C)COC1(C)C
product: C=CC(C)(CO)C(=C)C
reaction energy: -3.2 ± 0.4 kcal/mol
barrier: 63.1 ± 0.4 kcal/mol

reactant: C=CC1(C)COC1(C)C
product: C=C(C)OC/C(C)=C/C
reaction energy: -4.3 ± 0.4 kcal/mol
barrier: 63.6 ± 0.4 kcal/mol

---

reactant: C[BH-](C)[O+]1C[C@H]1[C@H]1CN1
product: CB(C)OCCC1CN1
reaction energy: -64.9 ± 0.6 kcal/mol
barrier: 36.7 ± 0.6 kcal/mol

reactant: C[BH-](C)[O+]1C[C@H]1[C@H]1CN1
product: CB(C)O[C@@H](C)[C@H]1CN1
reaction energy: -68.4 ± 0.6 kcal/mol
barrier: 42.4 ± 0.7 kcal/mol

---

reactant: C#C/C(O)=C/F.Cc1ncoc1C
product: C[C@]12C=C=C(O)[C@H](F)[C@@]1(C)N=CO2
reaction energy: -11.0 ± 0.9 kcal/mol
barrier: 32.0 ± 0.9 kcal/mol

---

reactant: C=C/C(C)=C\C(N)=N\C
product: C=C=C(C)/C=C(/N)NC
reaction energy: 20.1 ± 0.6 kcal/mol
barrier: 37.5 ± 0.6 kcal/mol

reactant: C=C/C(C)=C\C(N)=N\C
product: C[N-]C1=CC(C)=CC[NH2+]1
reaction energy: 22.0 ± 0.6 kcal/mol
barrier: 42.6 ± 0.7 kcal/mol

reactant: C=C/C(C)=C\C(N)=N\C
product: CC1=CC[C@]2(N)[C@H]1N2C
reaction energy: 10.2 ± 0.7 kcal/mol
barrier: 62.5 ± 2.1 kcal/mol

reactant: C=C/C(C)=C\C(N)=N\C
product: CC1=CC(=N)N(C)CC1
reaction energy: -18.5 ± 0.6 kcal/mol
barrier: 72.8 ± 0.6 kcal/mol

reactant: C=C/C(C)=C\C(N)=N\C
product: C/C=C1\CC1/C(N)=N/C
reaction energy: 18.1 ± 0.6 kcal/mol
barrier: 73.8 ± 2.1 kcal/mol

---

reactant: CS/C=C(/Cl)PC=N
product: C#N.CSCC(=P)Cl
reaction energy: 8.2 ± 0.6 kcal/mol
barrier: 35.7 ± 0.6 kcal/mol

reactant: CS/C=C(/Cl)PC=N
product: CSC=C=[PH](Cl)C=N
reaction energy: 19.8 ± 0.6 kcal/mol
barrier: 58.3 ± 0.6 kcal/mol

reactant: CS/C=C(/Cl)PC=N
product: CSC#CPC=N.Cl
reaction energy: 25.6 ± 0.6 kcal/mol
barrier: 63.2 ± 0.6 kcal/mol

reactant: CS/C=C(/Cl)PC=N
product: CS/C=C(Cl)\P=C\N
reaction energy: -6.4 ± 0.6 kcal/mol
barrier: 66.9 ± 0.6 kcal/mol

---

reactant: NC12CC1=N2.OC1CC23C=P12O3
product: N[C-]1CC(OC2CC34C=P23O4)=[NH+]1
reaction energy: -12.7 ± 0.8 kcal/mol
barrier: 39.2 ± 0.9 kcal/mol